Calculated relative energies of isomers, kcal/mol (gas phase, electronic energies; best shapes found)

| isomer | energy |
|---|---|
| COC(/C=C\N)CO | 0.0 |
| COC(/C=C/N)CO | 1.8 ± 0.6 |
| CO[C@H]1CO[C@@H]1CN | 12.4 ± 0.6 |
| CO[C-]1C[OH+]C1CN | 100.3 ± 0.6 |

---

| isomer | energy |
|---|---|
| O=C1CC2(CNC(=S)C2)O1 | 0.0 |
| O=C1CC2(CN=C(S)C2)O1 | 9.3 ± 0.7 |
| OC1=CC2(CNC(=S)C2)O1 | 30.3 ± 0.7 |

---

| isomer | energy |
|---|---|
| CCSN(N)C(=N)F | 0.0 |
| CC/[NH+]=C(\F)N(N)[S-] | 6.8 ± 0.6 |
| CC/S(=N\N)C(=N)F | 39.7 ± 0.6 |

---

| isomer | energy |
|---|---|
| CC(=C=C=C=O)CC=O | 0.0 |
| C=C1[C]OC(C=C=O)C1 | 20.0 ± 2.0 |
| C[C@]12[C]O[C@H](C1)C2=C=O | 43.5 ± 2.0 |
| CC1=C2OC(C1)C2=C=O | 75.1 ± 2.0 |

---

| isomer | energy |
|---|---|
| C=C[S+]1[BH2-]C12SSC(C)C2N | 0.0 |
| C=C[S+]1[BH2-]C12SSCCC2N | 1.6 ± 0.8 |
| C=CC(N)C1(SS)[BH2-][S+]1C=C | 22.2 ± 0.8 |
| C=C[S+]1[BH2-]C1(SS)C1NC1C | 30.7 ± 0.8 |

---

| isomer | energy |
|---|---|
| C=C/C(CC)=C1/SC1=O | 0.0 |
| C#C/C(CC)=C(\S)C=O | 9.8 ± 0.7 |
| C=C=C(CC)C(=S)C=O | 10.2 ± 0.7 |

---

| isomer | energy |
|---|---|
| CC1=NC(F)(Cl)CCO1 | 0.0 |
| CC(=O)/N=C(\F)CCCl | 0.8 ± 0.6 |
| CC(=O)N1CCC1(F)Cl | 6.3 ± 0.6 |
| C/C(O)=N/C/C=C(/F)Cl | 23.1 ± 0.6 |
| C=C(O)N1CCC1(F)Cl | 28.4 ± 0.6 |

---

| isomer | energy |
|---|---|
| CSCCC(=C=O)C=O | 0.0 |
| CSCC=C(C=O)C=O | 5.7 ± 0.6 |
| CSC1CC1(C=O)C=O | 8.7 ± 0.6 |
| CSCCC1=COC1=O | 15.3 ± 0.6 |

---

| isomer | energy |
|---|---|
| CC(C=O)OC(=O)C#N | 0.0 |
| C=CC(O)ON=C=C=O | 83.2 ± 0.6 |
| C[C@H]1O[C@@H]1ON=C=C=O | 94.1 ± 0.6 |

---

| isomer | energy |
|---|---|
| CC1CCC(=O)SC1 | 0.0 |
| O[C@]12CC[C@H](CS1)C2 | 5.9 ± 0.6 |
| CC1CC=C(O)SC1 | 14.9 ± 0.6 |
| CC1CCC(=S)OC1 | 15.2 ± 0.6 |
| C=C(C)CCC(=O)S | 16.7 ± 0.6 |
| C=C(C)CCC(O)=S | 18.9 ± 0.6 |
| CC(C=S)CCC=O | 27.2 ± 0.6 |
| CC(CS)CC=C=O | 28.9 ± 0.6 |